Retro-[4+2] cycloaddition, calculated (electronic energies, gas phase; products apart; closed-shell steps only)

(reaction energy, barrier; kJ/mol)
- CC1=C(CN)OC=CN1 → CC#CCN.N=CC=O: 150 ± 3, 298 ± 3
- FC1CN=NCS1 → C=NN=C.FC=S: 113 ± 2, 214 ± 2
- CC1=CSCN(C)C1C → C/C=C(/C)C=S.C=NC: 138 ± 3, 189 ± 3
- CC1=CSCN(C)C1C → C/C=C(\C)C=S.C=NC: 132 ± 3, 166 ± 3
- CCC1(O)C=C(O)OCO1 → C=O.CC/C(O)=C\C(=O)O: 21 ± 2, 127 ± 2
- CC1=C=CCS/C1=N\C(N)O → C#CC(C)=C=NC(N)O.C=S: 171 ± 3, 200 ± 3
- CCC1(O)C=C(O)OCO1 → C=O.CC/C(O)=C/C(=O)O: -14 ± 2, 134 ± 2
- CC1=C2OCC(N)N2NCN1 → C=N.CC(=N)C1=NC(N)CO1: -29 ± 3, 132 ± 3
- BC1=C=NCCC1 → BC(=C)C#N.C=C: -13 ± 2, 99 ± 2
- CC1=C=C(C)N=CC1 → C#N.C=C(C)C#CC: -15 ± 2, 129 ± 2